Loss of methanol: 6 computed examples (gas phase, electronic energies; products apart; closed-shell steps only)

(barrier, reaction energy; kcal/mol)
COC1C=C1CO>>CO.OC=C1C=C1  65.5 ± 0.3  27.1 ± 0.3
CCC(OC)OS>>C/C=C/OS.CO  74.0 ± 0.5  23.8 ± 0.5
C=CCC(=C)C(CN)OC>>C=CCC(=C)/C=C/N.CO  72.4 ± 0.7  8.8 ± 0.7
COCC1CCN(C)CN1>>C=C1CCN(C)CN1.CO  74.1 ± 0.7  14.6 ± 0.7
CC#CC(C)(OC)C(=O)ON>>C=C(C#CC)C(=O)ON.CO  67.5 ± 0.8  12.3 ± 0.8
C=C(OC)C1(C(=S)SC)CC1>>C#CC1(C(=S)SC)CC1.CO  80.5 ± 0.8  34.4 ± 0.8